Substituent effects on [R]C=CCC=O ([1,3] hydrogen shift), computed (electronic energies, gas phase; closed-shell steps only; lowest routes found; machine-learned potential)

R = cyclobutyl: O=CC/C=C/C1CCC1 → O/C=C/C=C/C1CCC1

| R | barrier (kcal/mol) | reaction energy (kcal/mol) |
|---|---|---|
| acetyl | 63.9 ± 0.3 | 1.0 ± 0.3 |
| dimethylphosphino | 64.8 ± 0.6 | 2.2 ± 0.6 |
| 4-cyanophenyl | 65.0 ± 0.9 | 2.0 ± 0.9 |
| 4-pyridyl | 65.4 ± 0.8 | 2.0 ± 0.8 |
| methoxymethyl | 65.9 ± 0.3 | 3.5 ± 0.3 |
| methylthio | 66.3 ± 0.5 | 3.4 ± 0.5 |
| cyclobutyl | 66.3 ± 0.4 | 3.3 ± 0.4 |
| oxiranyl | 66.3 ± 0.3 | 3.9 ± 0.3 |
| aminomethyl | 66.4 ± 0.5 | 3.7 ± 0.5 |
| amino | 66.6 ± 0.4 | 4.4 ± 0.4 |
| chloromethyl | 66.7 ± 0.5 | 2.9 ± 0.5 |
| isopropyl | 66.8 ± 0.3 | 3.5 ± 0.3 |
| acetoxy | 69.5 ± 0.4 | 3.4 ± 0.4 |
| cyclopropyl | 69.9 ± 0.4 | 3.7 ± 0.3 |